Calculated relative energies of isomers, kcal/mol (gas phase, electronic energies; best shapes found; ±0.6 kcal/mol)

| isomer | energy |
|---|---|
| CC(=O)N/C=C(/N)CO | 0.0 |
| CC(=O)OC/C(N)=C\N | 1.1 |
| C[C@]1(O)OCC(=N)[C@@H]1N | 6.9 |
| C[C@]1(O)OC=C(N)[C@H]1N | 8.2 |
| CC1(O)N/C(=C/N)CO1 | 10.7 |
| C[C@H]1OCC(=N)[C@@H](N)O1 | 11.2 |
| CC(=O)OC[C@H]1N[C@@H]1N | 14.9 |
| C=C(O)OC/C(N)=C\N | 29.1 |
| CC(=O)O/C=C(\[NH3+])[CH-]N | 57.6 |

| isomer | energy |
|---|---|
| CC1(CO)N=CCC1=O | 0.0 |
| CC1=NC(C)O/C1=C\O | 3.4 |
| C=C(/N=C\C)C(=O)CO | 19.4 |
| C[C@]12N=CC[C@@]1(CO)O2 | 21.5 |
| C=C/N=C(/C)C(=O)CO | 22.6 |
| CC1(C(=O)CO)CC=N1 | 24.5 |